Isomers by computed energy, kcal/mol (gas phase, no zero-point energy; best shapes found; from a machine-learned potential, ±0.7 kcal/mol)

C/C(=C\N)C(C)/N=[N+](/C)[O-]  0
C/N=[N+](/[O-])C(C)/C(C)=C/N  10
C/C(=C\N)C(C)N1ON1C  44
C/C=C(/C)C(N)[N+]1(C)[N-]O1  79

---

CC(C)C1=CC=C(Cl)C1C  0
C=C1C(C(C)C)=CCC1Cl  0
CC1=C(C(C)C)C=CC1Cl  1
CC(C)=C1CC=CC1(C)Cl  1
CC(C)C1=CC=CC1(C)Cl  2
CC1=C(C(C)C)C1/C=C/Cl  47

---

O=CNC=O  0
O=C/C=[NH+]\[O-]  65
O=CC1NO1  76
O/C=C1\NO1  97

---

C=C(C)/C(C=O)=C\C  0
C=CC(C=O)=C(C)C  3
CC1=C(C=O)C(C)C1  6
C=C(C)C1(C=O)CC1  9